Easiest calculated reactions found for C=C[SiH2]Cl, by partner (gas phase, electronic energies; reactants and products apart; closed-shell steps only)

| partner | products | barrier (eV) | reaction energy (eV) |
|---|---|---|---|
| aniline | N[C@@]12C=C[C@@H](C=C1)C[C@H]2[SiH2]Cl | 1.42 ± 0.03 | 0.18 ± 0.03 |
| ammonia | C=C[SiH](N)Cl.[H][H] | 1.79 ± 0.02 | -0.52 ± 0.02 |
| isoprene | C=C[SiH](Cl)C/C(C)=C\C | 1.30 ± 0.03 | -1.41 ± 0.03 |
| methanethiol | CSC(C)[SiH2]Cl | 1.80 ± 0.02 | -1.08 ± 0.02 |
| phenol | O=C1C=CC=CC1CC[SiH2]Cl | 1.34 ± 0.03 | -0.29 ± 0.03 |
| methyl vinyl ether | C=C[SiH](Cl)CCOC | 1.69 ± 0.02 | -1.33 ± 0.02 |
| furan | Cl[SiH2][C@H]1C[C@H]2C=C[C@@H]1O2 | 0.84 ± 0.03 | -0.52 ± 0.03 |
| hydroxyborane | CC(BO)[SiH2]Cl | 0.49 ± 0.02 | -1.63 ± 0.02 |
| methyl hydroperoxide | COOC(C)[SiH2]Cl | 1.76 ± 0.02 | -0.77 ± 0.02 |
| pyridine | Cl[SiH2][C@H]1C[C@H]2C=C[C@@H]1N=C2 | 1.15 ± 0.03 | -0.22 ± 0.03 |
| hydrazine | C=C[SiH](Cl)NN.[H][H] | 1.63 ± 0.02 | -0.48 ± 0.02 |
| silane | C=C[SiH3].[SiH3]Cl | 1.93 ± 0.02 | 0.10 ± 0.02 |
| methylborane | BC(CC)[SiH2]Cl | 0.49 ± 0.02 | -1.16 ± 0.02 |
| 1,3-butadiene | Cl[SiH2]C1CC=CCC1 | 0.79 ± 0.02 | -1.86 ± 0.02 |
| hydrazoic acid | Cl[SiH2]C1CNN=N1 | 0.77 ± 0.02 | -1.00 ± 0.02 |
| hydrogen bromide | C=C[SiH](Cl)Br.[H][H] | 1.29 ± 0.02 | -0.85 ± 0.02 |